Computed reactant, transition state and product (electronic energies, gas phase; ±0.7 kcal/mol)

C[C@@H](ON(C)CCl)[C@@H]1CS1 → C=NCCl.C[C@@H](O)[C@@H]1CS1

Reactant (Å):
C -2.4 -0.7 -0.6
C -1.0 -0.1 -0.6
O -0.5 -0.4 0.7
N 0.7 0.5 1.0
C 1.8 -0.4 1.2
C 0.4 1.3 2.1
Cl 0.1 0.5 3.7
C -0.1 -0.6 -1.6
C 1.0 0.2 -2.2
S -0.4 -0.0 -3.3
H -3.0 -0.3 0.2
H -2.9 -0.6 -1.5
H -2.3 -1.8 -0.4
H -1.1 1.0 -0.7
H 2.0 -1.0 0.3
H 1.6 -1.1 2.0
H 2.7 0.2 1.5
H -0.5 1.9 1.8
H 1.2 2.0 2.2
H 0.1 -1.7 -1.6
H 1.1 1.2 -1.8
H 1.9 -0.3 -2.5

Transition state (Å), 61.4 kcal/mol above it:
C -2.4 -1.1 -0.2
C -1.1 -0.2 -0.6
O -0.3 -0.2 0.5
N 1.5 0.9 1.0
C 2.0 -0.3 1.4
C 1.0 1.8 2.0
Cl 0.4 1.1 3.5
C -0.4 -0.8 -1.8
C 0.6 0.1 -2.5
S -0.9 -0.2 -3.4
H -2.9 -0.6 0.6
H -3.0 -1.1 -1.1
H -2.1 -2.1 0.0
H -1.5 0.8 -0.8
H 2.7 -0.8 0.7
H 0.9 -0.9 1.0
H 2.1 -0.5 2.5
H 0.1 2.3 1.5
H 1.8 2.5 2.2
H -0.1 -1.8 -1.7
H 0.6 1.1 -2.1
H 1.5 -0.3 -2.9

Product (Å), at -20.5 kcal/mol:
C -2.7 -0.6 0.3
C -1.7 0.5 -0.1
O -1.2 1.1 1.1
N 2.8 -0.1 0.2
C 2.8 -1.4 -0.1
C 2.1 0.3 1.3
Cl 1.2 -0.9 2.3
C -0.6 0.1 -0.9
C 0.1 1.1 -1.7
S -0.9 -0.1 -2.7
H -3.5 -0.2 0.9
H -3.2 -1.0 -0.7
H -2.2 -1.4 0.8
H -2.3 1.4 -0.6
H 3.4 -1.7 -1.0
H -0.9 0.4 1.7
H 2.3 -2.1 0.5
H 1.3 1.0 1.0
H 2.7 0.8 2.0
H -0.0 -0.7 -0.5
H -0.2 2.1 -1.7
H 1.2 0.9 -1.9

Changing bonds at start, saddle and product (Å; atoms numbered as listed): O3–N4 1.43, 2.10, 4.30; C5–H16 1.09, 1.24, 4.54; O3–H16 2.55, 1.45, 0.96